Computed reactions, easiest found (gas phase, no zero-point energy; machine-learned potential, ±3 kJ/mol)

reaction, barrier, reaction energy (kJ/mol)
C1=CC(C2OC[SiH2]2)=CC1>>C1=CCC(C2OC[SiH2]2)=C1,127,0
C1=CC(C2OC[SiH2]2)=CC1>>C1=C[C@]2(CC1)[C@@H]1OC[Si@H]12,217,+88
C1=CC(C2OC[SiH2]2)=CC1>>C1=CC(C2[OH+]C[SiH-]2)=CC1,279,+217